Calculated relative energies of isomers, kcal/mol (gas phase, no zero-point energy; best shapes found; ±0.6 kcal/mol)

isomer,energy
CO/C=C\N(CCN)C(N)=O,0.0
CO/C=C\N1CCNC1(N)O,15.6
CO/C=C\N(CCN)C(=N)O,16.1

---

isomer,energy
C=C1C[C@H](Cl)[C@](C)(Cl)C1,0.0
C=C(C)C/C(Cl)=C(/C)Cl,16.0
C=C(Cl)C1(Cl)CC1(C)C,25.1

---

isomer,energy
CC(=O)C1N=CCO1,0.0
C=C1C=NC(CO)O1,3.9
CC1=CNC(C=O)O1,9.1
C=C(O)C1N=CCO1,9.5
C=C1O[C@H]2CO[C@@H]1N2,13.8
C1=C2CNC(CO1)O2,44.3
C1=C2COCC(N1)O2,47.0

---

isomer,energy
C/C(N)=C/C(C)(C)S,0.0
C[C@H](N)[C@@H]1SC1(C)C,0.7
CC(C)=C(S)C(C)N,4.7
C=C(C)[C@@H](S)[C@H](C)N,7.8

---

isomer,energy
COC(C=O)PC,0.0
CO/C(=C\O)PC,1.8
CO/C(CO)=P\C,5.8

---

isomer,energy
N=C1SCC=C1CNN,0.0
N#C/C(=C\NN)CCS,5.2
N#C/C(=C\CS)CNN,11.3
N#CC1(CNN)CCS1,13.6
NNCC1(/C=C/S)C=N1,54.8